Isomers, calculated energies in kJ/mol (gas phase, electronic energies; best shapes found; ±2 kJ/mol)

| isomer | energy |
|---|---|
| CC1(C)ON=CS1 | 0 |
| C=C(C)S/C=N/O | 80 |
| CC(C)=CSN=O | 97 |
| CC1(C)SC1N=O | 107 |
| C=C(C)C(S)N=O | 134 |
| CC1(C)[C-]2N(O)[S+]21 | 317 |